Easiest reactions found, calculated (gas phase, no zero-point energy; reactants and products apart; closed-shell steps only; machine-learned potential)

reaction, barrier, reaction energy (kcal/mol)
O=C=CO[C@@H]1O[C@H]1Cl>>O=C=COC(Cl)C=O,31.0 ± 0.6,-16.6 ± 0.6
O=C=CO[C@@H]1O[C@H]1Cl>>O=CC(=O)C(Cl)C=O,39.5 ± 0.6,-41.5 ± 0.6
O=C=CO[C@@H]1O[C@H]1Cl>>O=C1[C@H](Cl)O[C@H]2O[C@@H]12,42.5 ± 0.6,-28.0 ± 0.6
O=C=CO[C@@H]1O[C@H]1Cl>>O=CC(Cl)C=O.[C-]#[O+],44.9 ± 0.6,-41.8 ± 0.6
O=C=CO[C@@H]1O[C@H]1Cl>>O=C[C@@H]1O[C@@H]2O[C@@]21Cl,55.9 ± 2.1,0.7 ± 0.6
CN1O[Si]1(C)O.N[SiH](N)CO>>CN(OC[SiH](N)N)[Si](C)(O)O,23.7 ± 2.1,-45.0 ± 0.8
CN1O[Si]1(C)O.N[SiH](N)CO>>CN[Si](C)(O)O[Si](N)(N)CO,24.5 ± 2.2,-130.8 ± 0.8
C/N=C(/CN)CCl>>C=NC(=C)CN.Cl,55.8 ± 0.5,17.0 ± 0.5
C/N=C(/CN)CCl>>CNC1(CCl)CN1,62.2 ± 0.5,14.8 ± 0.5
C/N=C(/CN)CCl>>CN/C(=C/N)CCl,62.3 ± 0.5,0.1 ± 0.5
C/N=C(/CN)CCl>>C=N.CCl.[C-]#[N+]C,92.2 ± 0.5,43.3 ± 0.5
CCC(=C1CC1)C(C)N=O>>CC[C@@]1(C2=CC2)[C@H](C)N1O,42.9 ± 0.7,20.2 ± 0.7